Calculated relative energies of isomers, kcal/mol (electronic energies, gas phase; best shapes found; ±0.6 kcal/mol)

| isomer | energy |
|---|---|
| C/C=C1\C(=O)SC1C | 0.0 |
| C/C=C1/CCOC1=S | 6.0 |
| C=CC1=C(O)SCC1 | 7.4 |
| C=C/C(=C/C)C(=O)S | 11.2 |
| C=C/C(=C/C)C(O)=S | 13.4 |
| CC1CC=C1C(O)=S | 17.1 |
| C=CC1(CC)SC1=O | 17.5 |

| isomer | energy |
|---|---|
| C=C=C(S)C/C(C)=N/O | 0.0 |
| C=C(S)/C(C)=C(/C)N=O | 1.6 |
| CC1=C(S)CC1(C)N=O | 5.2 |
| CC1=C(C)C(S)(N=O)C1 | 6.0 |
| C[C@]12C(=S)C[C@@]1(C)N2O | 6.5 |
| C[C@]12C(S)=C[C@@]1(C)N2O | 25.8 |

| isomer | energy |
|---|---|
| COC(OC)=C(C)SN | 0.0 |
| C=C(SN)C(OC)OC | 1.9 |
| COC(OC)C(C)=S=N | 16.3 |

| isomer | energy |
|---|---|
| O=C1NCC(Br)SN1 | 0.0 |
| N=C1NCC(Br)SO1 | 24.1 |
| [O-]NC1=[NH+]CC(Br)S1 | 54.2 |
| Br[C@H]1CN[C@]2(NO2)S1 | 62.4 |